Calculated reactions, lowest barriers found (gas phase, electronic energies; products apart; closed-shell steps only; from a machine-learned potential, ±0.6 kcal/mol)

**CO/C(C)=C\CO**

| product | barrier (kcal/mol) | reaction energy (kcal/mol) |
|---|---|---|
| C=C(C)OC.C=O | 70 | +15 |

---

**CC1=C(O)[C@H](C)[C@H]1F**

| product | barrier (kcal/mol) | reaction energy (kcal/mol) |
|---|---|---|
| C/C=C(O)/C(C)=C/F | 32 | -4 |
| CC1=CC(C)C1=O.F | 53 | +2 |
| C[C@H]1C(=O)[C@@H](C)[C@@H]1F | 68 | -11 |
| CCC(F)C(C)=C=O | 74 | -8 |

---

**C#COC(C)=C=C(C)O**

| product | barrier (kcal/mol) | reaction energy (kcal/mol) |
|---|---|---|
| C=C=C=C(C)O.C=C=O | 33 | -12 |
| C#CO/C(C)=C/C(C)=O | 41 | -28 |